Lowest calculated barriers found (electronic energies, gas phase; products apart; closed-shell steps only)

reactant: CCCC(=N)/C(C)=C/F
product: C=C.C=C(N)/C(C)=C/F
barrier: 242 ± 3 kJ/mol
reaction energy: +123 ± 3 kJ/mol

reactant: CCCC(=N)/C(C)=C/F
product: C/C(C#N)=C\F.CCC
barrier: 435 ± 3 kJ/mol
reaction energy: +36 ± 3 kJ/mol

reactant: CCCC(=N)/C(C)=C/F
product: C/C=C\F.CCCC#N
barrier: 441 ± 3 kJ/mol
reaction energy: +35 ± 3 kJ/mol

reactant: C#CCC(O)C=C
product: C=C=CC/C=C/O
barrier: 156 ± 1 kJ/mol
reaction energy: -10 ± 1 kJ/mol

reactant: C#CCC(O)C=C
product: C=C=C.C=CC=O
barrier: 183 ± 1 kJ/mol
reaction energy: +51 ± 1 kJ/mol

reactant: C#CCC(O)C=C
product: C[C@@H]1C=C=C[C@@H]1O
barrier: 320 ± 8 kJ/mol
reaction energy: +125 ± 1 kJ/mol

reactant: C#CCC(O)C=C
product: C=CC1CC(=C)O1
barrier: 327 ± 1 kJ/mol
reaction energy: -35 ± 1 kJ/mol

reactant: CN1CN(O)C(=O)N1S
product: C[NH+]1CN(O)C(=O)N1[S-]
barrier: 133 ± 3 kJ/mol
reaction energy: +94 ± 3 kJ/mol

reactant: CN1CN(O)C(=O)N1S
product: C=[N+](C)N(S)/C([O-])=N\O
barrier: 228 ± 3 kJ/mol
reaction energy: +192 ± 3 kJ/mol

reactant: CN1CN(O)C(=O)N1S
product: Cn1cnc(=O)n1S.O
barrier: 236 ± 9 kJ/mol
reaction energy: -157 ± 3 kJ/mol

reactant: CN1CN(O)C(=O)N1S
product: CN(CN1OC1=O)NS
barrier: 244 ± 3 kJ/mol
reaction energy: +108 ± 3 kJ/mol

reactant: CN1CN(O)C(=O)N1S
product: C=NCN(O)/C(O)=N/S
barrier: 267 ± 3 kJ/mol
reaction energy: -4 ± 3 kJ/mol

reactant: C=C(Br)N(O)C/C(C)=N/C
product: C/N=C(\C)C/[N+]([O-])=C(/C)Br
barrier: 128 ± 3 kJ/mol
reaction energy: -22 ± 3 kJ/mol

reactant: C=C(Br)N(O)C/C(C)=N/C
product: C=C(Br)N(O)/C=C(/C)NC
barrier: 206 ± 3 kJ/mol
reaction energy: +11 ± 3 kJ/mol

reactant: C=C(Br)N(O)C/C(C)=N/C
product: C=C1CN(O)C(C)(Br)N1C
barrier: 243 ± 3 kJ/mol
reaction energy: -97 ± 3 kJ/mol

reactant: C=C(Br)N(O)C/C(C)=N/C
product: C=C(Br)N(O)/C=C(\C)NC
barrier: 251 ± 3 kJ/mol
reaction energy: +11 ± 3 kJ/mol

reactant: C=C(Br)N(O)C/C(C)=N/C
product: C=C(Br)/N=C/C(C)=N/C.O
barrier: 251 ± 3 kJ/mol
reaction energy: -134 ± 3 kJ/mol

reactant: C=C(Br)N(O)C/C(C)=N/C
product: C=C(Br)/N=C\C(C)=N\C.O
barrier: 261 ± 3 kJ/mol
reaction energy: -96 ± 3 kJ/mol

reactant: C=C(Br)N(O)C/C(C)=N/C
product: C/N=C(\C)CN=O.C=CBr
barrier: 273 ± 3 kJ/mol
reaction energy: +109 ± 3 kJ/mol

reactant: C=C(Br)N(O)C/C(C)=N/C
product: C=CN(O)C(Br)/C(C)=N/C
barrier: 302 ± 3 kJ/mol
reaction energy: -31 ± 3 kJ/mol

reactant: CC[Si]1(O)C(C)=C1N=O
product: C/C=[Si](\O)C(C)=C=NO
barrier: 134 ± 3 kJ/mol
reaction energy: +40 ± 3 kJ/mol

reactant: C=CC(O)/C=C/CC#N
product: C=C[C@@]1(O)C[C@@H]1CC#N
barrier: 272 ± 3 kJ/mol
reaction energy: +9 ± 3 kJ/mol

reactant: C=CC(O)/C=C/CC#N
product: C=C.N#CC/C=C/C=O
barrier: 363 ± 3 kJ/mol
reaction energy: +53 ± 3 kJ/mol

reactant: CB(CO)CNC(C)N
product: CB1CNC(N)C1.CO
barrier: 180 ± 3 kJ/mol
reaction energy: +31 ± 3 kJ/mol

reactant: CB(CO)CNC(C)N
product: C.NC1CB(CO)CN1
barrier: 187 ± 3 kJ/mol
reaction energy: +29 ± 3 kJ/mol

reactant: CB(CO)CNC(C)N
product: CB(CN)CO.CC=N
barrier: 241 ± 3 kJ/mol
reaction energy: +75 ± 3 kJ/mol

reactant: CB(CO)CNC(C)N
product: C/C=N/CB(C)CO.N
barrier: 250 ± 3 kJ/mol
reaction energy: +39 ± 3 kJ/mol

reactant: CB(CO)CNC(C)N
product: C/C=N\CB(C)CO.N
barrier: 263 ± 3 kJ/mol
reaction energy: +57 ± 3 kJ/mol

reactant: CB(CO)CNC(C)N
product: C[B-]1(CO)C[NH2+]C(N)C1
barrier: 300 ± 3 kJ/mol
reaction energy: +23 ± 3 kJ/mol

reactant: CB(CO)CNC(C)N
product: C=CNCB(C)CO.N
barrier: 315 ± 3 kJ/mol
reaction energy: +56 ± 3 kJ/mol

reactant: COC[C@@H]1CC[C@@H](F)C1
product: COCC1C=CCC1.F
barrier: 259 ± 3 kJ/mol
reaction energy: +58 ± 3 kJ/mol

reactant: COC[C@@H]1CC[C@@H](F)C1
product: C=O.C[C@@H]1CC[C@@H](F)C1
barrier: 369 ± 9 kJ/mol
reaction energy: +38 ± 3 kJ/mol

reactant: COC(CN)OC(C)C
product: CC(C)O/C=C/N.CO
barrier: 287 ± 3 kJ/mol
reaction energy: +92 ± 3 kJ/mol

reactant: COC(CN)OC(C)C
product: C=CC.COC(O)CN
barrier: 294 ± 3 kJ/mol
reaction energy: +58 ± 3 kJ/mol

reactant: COC(CN)OC(C)C
product: COC(C)C.NCC=O
barrier: 327 ± 3 kJ/mol
reaction energy: +53 ± 3 kJ/mol

reactant: COC(CN)OC(C)C
product: CC(C)O.CO/C=C\N
barrier: 333 ± 3 kJ/mol
reaction energy: +76 ± 3 kJ/mol

reactant: COC(CN)OC(C)C
product: C=O.CC(C)OCCN
barrier: 353 ± 3 kJ/mol
reaction energy: +79 ± 3 kJ/mol

reactant: COC(CN)OC(C)C
product: CC(C)=O.COCCN
barrier: 358 ± 3 kJ/mol
reaction energy: +32 ± 3 kJ/mol

reactant: COC(CN)OC(C)C
product: C.CC(C)OC(=O)CN
barrier: 404 ± 3 kJ/mol
reaction energy: -84 ± 3 kJ/mol

reactant: CP(C)C(O)/C=C/c1ccncc1
product: CPC.O=C/C=C/c1ccncc1
barrier: 198 ± 4 kJ/mol
reaction energy: +63 ± 4 kJ/mol

reactant: C=CC(Cc1ccccc1)SC#N
product: S=C=NC/C=C/Cc1ccccc1
barrier: 102 ± 4 kJ/mol
reaction energy: -13 ± 4 kJ/mol

reactant: C=CC(Cc1ccccc1)SC#N
product: C[C@@H]1[C@H](SC#N)[C@H]1c1ccccc1
barrier: 353 ± 9 kJ/mol
reaction energy: +20 ± 4 kJ/mol

reactant: CN(C)C1=CPCC1=O
product: CN(C)C12CP1CC2=O
barrier: 189 ± 9 kJ/mol
reaction energy: +44 ± 3 kJ/mol

reactant: CN(C)C1=CPCC1=O
product: C[N+](C)=C1C=PCC1[O-]
barrier: 273 ± 3 kJ/mol
reaction energy: +174 ± 3 kJ/mol

reactant: CN(C)C1=CPCC1=O
product: CN(C)C1=C(O)CP=C1
barrier: 293 ± 9 kJ/mol
reaction energy: +30 ± 3 kJ/mol

reactant: CN(C)C1=CPCC1=O
product: CN(C)/C(C=P)=C1/CO1
barrier: 323 ± 3 kJ/mol
reaction energy: +256 ± 3 kJ/mol

reactant: CN(C)C1=CPCC1=O
product: CN(C)/C=C/PC=C=O
barrier: 329 ± 3 kJ/mol
reaction energy: +89 ± 3 kJ/mol

reactant: CN(C)C1=CPCC1=O
product: C/P=C\C(=C=O)N(C)C
barrier: 334 ± 3 kJ/mol
reaction energy: +136 ± 3 kJ/mol